[R]CC(=O)C=C (ring closure (ring of 4)): computed barriers against R (gas phase, electronic energies; closed-shell steps only; lowest routes found)

R = methoxycarbonyl: C=CC(=O)CC(=O)OC → COC(=O)CC1=CCO1

barrier, kJ/mol
C=CC(=O)CCl → ClCC1=CCO1: 224 ± 2
C=CC(=O)CBr → BrCC1=CCO1: 225 ± 2
C=CC(=O)COC(F)(F)F → FC(F)(F)OCC1=CCO1: 228 ± 3
C=CC(C)=O → CC1=CCO1: 228 ± 1
C=CC(=O)CC → CCC1=CCO1: 231 ± 1
C=CC(=O)CC(=O)OC → COC(=O)CC1=CCO1: 232 ± 2
C=CC(=O)CC=O → O=CCC1=CCO1: 233 ± 1
C=CC(=O)CNC(C)=O → CC(=O)NCC1=CCO1: 239 ± 3
C=CC(=O)CO → OCC1=CCO1: 240 ± 1